Computed reactions, easiest found (gas phase, no zero-point energy; reactants and products apart; closed-shell steps only)

**C=C(N=N)ON.C=CC(Cl)PO**

| product | barrier (kcal/mol) | reaction energy (kcal/mol) | kind |
|---|---|---|---|
| C=CC(Cl)P(O)[NH2+][N-]C(=C)ON | 21.2 ± 0.8 | -2.0 ± 0.9 | addition |

**NC1C=CN=C=C1F**

| product | barrier (kcal/mol) | reaction energy (kcal/mol) | kind |
|---|---|---|---|
| [C-]#[N+]/C=C\C(N)=C\F | 33.4 ± 0.6 | -32.7 ± 0.6 |  |
| NC1=C(F)[C]N=CC1 | 33.8 ± 0.6 | -5.2 ± 0.6 | [1,6] hydrogen shift |
| N[C@@H]1C(F)=C2N=C[C@@H]21 | 51.4 ± 0.7 | 26.1 ± 0.6 | ring closure (ring of 4) |
| Nc1cc[nH+][c-]c1F | 52.4 ± 0.6 | -48.3 ± 0.6 | [1,4] hydrogen shift |
| Nc1ncccc1F | 54.3 ± 0.6 | -89.1 ± 0.6 | [1,5] shift of a group |

**C/C(O)=N\C(CO)CS**

| product | barrier (kcal/mol) | reaction energy (kcal/mol) | kind |
|---|---|---|---|
| CC(=O)NC(CO)CS | 39.4 ± 0.6 | -12.2 ± 0.6 | [1,3] hydrogen shift |

**C[SiH2]CC(C)CO**

| product | barrier (kcal/mol) | reaction energy (kcal/mol) | kind |
|---|---|---|---|
| C=C(C)C[SiH2]C.O | 72.9 ± 0.5 | 8.0 ± 0.5 | loss of water |
| C=C(C)CO.C[SiH3] | 76.6 ± 0.5 | 29.1 ± 0.5 |  |
| CC(C)C[SiH](C)O | 77.1 ± 0.5 | -44.3 ± 0.5 |  |
| C/C=C/[SiH2]C.CO | 87.7 ± 2.1 | 24.1 ± 0.5 | loss of methanol |
| C=O.CCC[SiH2]C | 91.6 ± 0.5 | 19.5 ± 0.5 | loss of formaldehyde |
| CC1CC[SiH2]C1.O | 98.7 ± 2.1 | -2.1 ± 0.5 | loss of water |

**C=C(NO)C(=N)OC#N**

| product | barrier (kcal/mol) | reaction energy (kcal/mol) | kind |
|---|---|---|---|
| C=C(C#N)NO.N=C=O | 21.6 ± 0.7 | -16.4 ± 0.6 | loss of isocyanic acid |

**C=C(C)OC1CN1**

| product | barrier (kcal/mol) | reaction energy (kcal/mol) | kind |
|---|---|---|---|
| C1=NC1.CC(C)=O | 43.3 ± 0.5 | 14.1 ± 0.5 | loss of acetone |
| C=C(C)O/C=[NH+]/[CH2-] | 48.0 ± 0.5 | 27.9 ± 0.5 | ring opening |
| C=CNCC(C)=O | 55.0 ± 0.5 | -27.9 ± 0.5 |  |
| C=C(C)O/C=N/C | 65.7 ± 0.5 | -15.6 ± 0.5 |  |
| C1=NC1.C=C(C)O | 66.8 ± 0.5 | 25.1 ± 0.5 |  |
| C1=CN1.CC(C)=O | 71.0 ± 0.5 | 47.5 ± 0.5 | loss of acetone |